Lowest calculated barriers found (gas phase, no zero-point energy; relative to separate molecules; products apart, ions in contact; closed-shell steps only)

{
 "reactant": "COC(C)(Cl)C(=N)F",
 "reactions_kcal_mol": [
  {
   "product": "COC(C)(Cl)C#N.F",
   "reaction_energy": 5.5,
   "barrier": 54.3,
   "error": 0.6,
   "type": "loss of hydrogen fluoride"
  },
  {
   "product": "C/C(Cl)=C(/N)F.C=O",
   "reaction_energy": 19.6,
   "barrier": 60.6,
   "error": 0.6,
   "type": "loss of formaldehyde"
  },
  {
   "product": "C/C(Cl)=C(\\N)F.C=O",
   "reaction_energy": 22.9,
   "barrier": 61.0,
   "error": 0.6,
   "type": "loss of formaldehyde"
  },
  {
   "product": "C=C(OC)C(N)(F)Cl",
   "reaction_energy": 7.5,
   "barrier": 71.9,
   "error": 0.6
  },
  {
   "product": "CC(=O)C(=N)F.CCl",
   "reaction_energy": 3.7,
   "barrier": 73.8,
   "error": 0.6,
   "type": "loss of chloromethane"
  },
  {
   "product": "C=C(Cl)C(=N)F.CO",
   "reaction_energy": 20.3,
   "barrier": 75.2,
   "error": 0.6,
   "type": "loss of methanol"
  }
 ]
}

{
 "reactant": "C#CCCO.N=CNCCCl",
 "reactions_kcal_mol": [
  {
   "product": "NC(C=C=CCO)NCCCl",
   "reaction_energy": -8.4,
   "barrier": 42.7,
   "error": 0.8,
   "type": "addition"
  },
  {
   "product": "C=C(CCO)N/C=N\\CCCl",
   "reaction_energy": -28.6,
   "barrier": 47.0,
   "error": 0.8,
   "type": "addition"
  },
  {
   "product": "OCC/C=C/N/C=N\\CCCl",
   "reaction_energy": -25.3,
   "barrier": 48.3,
   "error": 0.8,
   "type": "addition"
  }
 ]
}

{
 "reactant": "C#C[C@@]1(N)N[C@H]1O",
 "reactions_kcal_mol": [
  {
   "product": "C#CC(=N)C(N)O",
   "reaction_energy": -16.4,
   "barrier": 39.8,
   "error": 2.1
  },
  {
   "product": "C#CC(N)(N)C=O",
   "reaction_energy": -16.2,
   "barrier": 44.5,
   "error": 0.5
  }
 ]
}

{
 "reactant": "CCSCCC(C)O",
 "reactions_kcal_mol": [
  {
   "product": "C/C=C/CSCC.O",
   "reaction_energy": 14.4,
   "barrier": 72.8,
   "error": 0.6,
   "type": "loss of water"
  },
  {
   "product": "C=CCCSCC.O",
   "reaction_energy": 16.8,
   "barrier": 73.2,
   "error": 0.6,
   "type": "loss of water"
  },
  {
   "product": "C.CCSCCC=O",
   "reaction_energy": 12.8,
   "barrier": 91.4,
   "error": 0.6,
   "type": "loss of methane"
  }
 ]
}

{
 "reactant": "CCC(=N)CC.CS/N=C/N",
 "reactions_kcal_mol": [
  {
   "product": "CCC(CC)=NC(N)NSC",
   "reaction_energy": -7.1,
   "barrier": 41.8,
   "error": 0.8,
   "type": "addition"
  },
  {
   "product": "CCC(CC)=N/C=N/SC.N",
   "reaction_energy": 1.2,
   "barrier": 58.9,
   "error": 0.8
  },
  {
   "product": "CCC(=N)CCC(N)NSC",
   "reaction_energy": -8.0,
   "barrier": 88.1,
   "error": 0.8,
   "type": "addition"
  }
 ]
}

{
 "reactant": "C=NSCc1cc(OC)no1",
 "reactions_kcal_mol": [
  {
   "product": "C=C1ON=C(OC)C1CN=S",
   "reaction_energy": 31.2,
   "barrier": 35.0,
   "error": 2.1,
   "type": "[3,3] sigmatropic shift"
  },
  {
   "product": "C=N.COc1cc(C=S)on1",
   "reaction_energy": 15.4,
   "barrier": 56.5,
   "error": 0.8
  },
  {
   "product": "COc1noc2c1CNSC2",
   "reaction_energy": -15.4,
   "barrier": 67.3,
   "error": 2.2
  }
 ]
}

{
 "reactant": "OC1=CN=C=C1.ON1SC1S",
 "reactions_kcal_mol": [
  {
   "product": "OC1=CC#[N+]C1.ON1SC1[S-]",
   "reaction_energy": -8.4,
   "barrier": 10.1,
   "error": 2.2,
   "type": "hydrogen transfer between molecules"
  }
 ]
}

{
 "reactant": "C/N=C1\\C(=O)[C@@H](C)O[C@H]1O",
 "reactions_kcal_mol": [
  {
   "product": "C/N=C(/C=O)C(=O)C(C)O",
   "reaction_energy": 4.0,
   "barrier": 45.7,
   "error": 0.7
  },
  {
   "product": "C=CC(=O)/C(=N\\C)C(O)O",
   "reaction_energy": 7.2,
   "barrier": 72.7,
   "error": 0.7
  },
  {
   "product": "C=NC1=COC(C)C1=O.O",
   "reaction_energy": 4.0,
   "barrier": 79.4,
   "error": 0.8,
   "type": "loss of water"
  },
  {
   "product": "CNC1=C(O)OC(C)C1=O",
   "reaction_energy": -16.1,
   "barrier": 79.6,
   "error": 0.7,
   "type": "[1,3] hydrogen shift"
  }
 ]
}